Loss of methanol, calculated barrier and reaction energy (gas phase, electronic energies; products apart; closed-shell steps only; from a machine-learned potential, ±0.6 kcal/mol)

(barrier, reaction energy; kcal/mol)
C/C=C(\C)C(NC)OC | C/C=C(C)/C=N/C.CO | 51.6 | +10.8
CO/C(NN)=C(\C)F | CC(F)=C=NN.CO | 66.4 | +25.5
CCC(O)(F)OC | C/C=C(\O)F.CO | 78.0 | +31.8
C=CC(N)(OC)SSC | C=C=C(N)SSC.CO | 63.4 | +32.0
CNC(C)C(=N)OC | CNC(C)C#N.CO | 65.9 | +14.5
CC(C)(CCO)C(=N)CO | CC1(C)CCOC1=N.CO | 84.4 | +2.3
C=CC(N)(OC)SSC | C=CC(=N)SSC.CO | 56.7 | +9.0
C=C(OC)/C(OC)=C(\C)OC | C#C/C(OC)=C(\C)OC.CO | 82.2 | +32.0
CO[C@H](C)[C@H](OC)C(C)(C)C | CO.CO/C(C)=C/C(C)(C)C | 71.5 | +11.2
COCNC(F)C(C)(C)F | C=NC(F)C(C)(C)F.CO | 59.4 | +19.4
BC1C(=S)N(C)ON1OC | Bc1non(C)c1=S.CO | 36.8 | -31.6
BNCC(=C=CNC)OC | BNC=C=C=CNC.CO | 83.7 | +25.5